Calculated relative energies of isomers, kJ/mol (electronic energies, gas phase; best shapes found)

| isomer | energy |
|---|---|
| NCCCP(=O)(O)O | 0 |
| OP1(O)(O)CCCN1 | 92 ± 2 |
| NC1CC[PH](O)(O)O1 | 179 ± 2 |
| NCC1CP1(O)(O)O | 269 ± 2 |

| isomer | energy |
|---|---|
| CS(=O)(=O)CCCOc1ccccc1 | 0 |
| CS(=O)(=O)C[C@H]1COC2=CCC=C[C@@H]21 | 74 ± 4 |
| C=S(=O)(O)CCCOc1ccccc1 | 194 ± 4 |

| isomer | energy |
|---|---|
| CC1=CSCN=C1F | 0 |
| C=N/C(F)=C(/C)C=S | 87 ± 3 |
| CC1=CN(C=S)C1F | 125 ± 2 |
| CC1=CN2CSC12F | 177 ± 2 |
| CC1=C(F)N2CSC12 | 184 ± 2 |

| isomer | energy |
|---|---|
| O=[N+]([O-])NCCCO | 0 |
| [O-]/[N+](O)=N\CCCO | 42 ± 2 |
| N=[N+]([O-])OCCCO | 65 ± 2 |

| isomer | energy |
|---|---|
| O=[N+]([O-])CCCP(=O)(O)O | 0 |
| O=NOCCCP(=O)(O)O | 19 ± 3 |
| O=P(O)(O)CC/C=[N+](\[O-])O | 48 ± 3 |

| isomer | energy |
|---|---|
| CC(=O)CC[C@H]1CC[C@@H](C)C1 | 0 |
| C=C(CC)CCCCC(C)=O | 66 ± 2 |
| CC(=O)CCCCC1CCC1 | 87 ± 2 |
| C/C(O)=C/CCCC1CCC1 | 130 ± 2 |
| C=C(O)CCCCC1CCC1 | 135 ± 2 |

| isomer | energy |
|---|---|
| CC#CCCCC(=O)OC | 0 |
| C/C=C1/CCC=C(OC)O1 | 8 ± 2 |
| COC1CCC=C=C(C)O1 | 137 ± 2 |

| isomer | energy |
|---|---|
| CC(C)CCCC(=O)N=[N+]=[N-] | 0 |
| CC(C)CCCc1nnno1 | 53 ± 3 |
| CC(C)CCC/N=N\N=C=O | 72 ± 3 |

| isomer | energy |
|---|---|
| C[SiH2]C(=O)NO | 0 |
| C[SiH2]/C(O)=N\O | 17 ± 2 |
| C[SiH2]/C(O)=[NH+]/[O-] | 34 ± 2 |
| C/[SiH]=C(/O)NO | 178 ± 2 |

| isomer | energy |
|---|---|
| O=C1CCC1F | 0 |
| C=CC(=C)OF | 344 ± 2 |
| FOC1=CCC1 | 380 ± 2 |